Isomers by computed energy, kcal/mol (gas phase, no zero-point energy; best shapes found; machine-learned potential, ±0.6 kcal/mol)

NC1CC(=S)CCCO1  0.0
C=COC(N)CC(C)=S  12.7
C=COC(N)CC(=C)S  18.4

---

FCc1ccc(Br)o1  0.0
O=C(Br)/C=C\C=C/F  1.1
O=C(Br)/C=C\C=C\F  1.6
C=C1C=CC(F)(Br)O1  1.6
F/C=C1\C=CC(Br)O1  10.9
FC1=CC=C(Br)OC1  12.1
C=C1OC(Br)=CC1F  13.8
O=C(Br)C=C=CCF  17.4
O=C(Br)CC=C=CF  22.4

---

C[Si](C)(C)CC(=O)OCO  0.0
C[Si](C)(C)/C=C(\O)OCO  27.4
CC[Si](C)(C)O[C]OCO  33.8

---

CC(C)CC(=O)OCF  0.0
CC(C)/C=C(\O)OCF  28.6
CC1(C)CC1(O)OCF  33.0

---

COC(=O)CB(O)O  0.0
C=C(OC)OB(O)O  3.9
CO/C(O)=C/B(O)O  16.7
COC1(O)CB(O)O1  32.6

---

C=Cc1ccc(CCO)o1  0.0
C=CC(=O)CC#CCCO  33.1
OCCC1=CC2CC=C2O1  42.9
OCCC12C=CC(=CC1)O2  71.8